Calculated reaction energies (gas phase, no zero-point energy; relative to the pair in contact; products in contact; ±2 kJ/mol)

From C=C=CC#N.O=N[O-]
→ C=C([CH-]C#N)ON=O: ΔE = -27 kJ/mol  (addition)
→ N#C/C=[C-]/CON=O: ΔE = 72 kJ/mol  (addition)

* * *

From C=C=CCC.[CH2-]C#N
→ CC#N.[CH2-]C#CCC: ΔE = 15 kJ/mol  (hydrogen transfer between molecules)
→ CC#N.[CH-]=C=CCC: ΔE = 15 kJ/mol  (hydrogen transfer between molecules)
→ [CH2-]/C(=C\CC)CC#N: ΔE = -94 kJ/mol  (addition)
→ C=[C-]C(CC)CC#N: ΔE = -37 kJ/mol  (addition)
→ C=[C-]/C=C/C.CC#N: ΔE = 35 kJ/mol  (hydrogen transfer between molecules)
→ CC/C=[C-]\CCC#N: ΔE = -37 kJ/mol  (addition)
→ C=C=CC[CH2-].CC#N: ΔE = 128 kJ/mol  (hydrogen transfer between molecules)

* * *

From C=C=Cc1ccc(F)cc1.[BH4-]
→ [BH3-]C/C=C/c1ccc(F)cc1: ΔE = -168 kJ/mol  (addition)
→ B.C=C[CH-]c1ccc(F)cc1: ΔE = 8 kJ/mol  (hydrogen transfer between molecules)
→ [BH3-]C(C=C)c1ccc(F)cc1: ΔE = -166 kJ/mol  (addition)
→ C=C1[BH2-]C1c1ccc(F)cc1.[H][H]: ΔE = -29 kJ/mol